Lowest calculated barriers found (gas phase, no zero-point energy; products apart)

reaction, barrier, reaction energy (kJ/mol)
C[C@@H]1CN[C@@H]1BO >> CC1C[NH+]=C[BH-]1O  136 ± 2  18 ± 2
C[C@@H]1CN[C@@H]1BO >> C/C=C\BO.C=N  241 ± 9  53 ± 2
ONC(Br)SSS >> Br.O/N=C/SSS  147 ± 2  42 ± 2
ONC(Br)SSS >> O/N=C/Br.SSS  204 ± 3  75 ± 2
ONC(Br)SSS >> OC(NBr)SSS  213 ± 2  -55 ± 2
ONC(Br)SSS >> N=C(Br)SSS.O  271 ± 2  -113 ± 2